Calculated reaction energies (gas phase, no zero-point energy; products apart; from a machine-learned potential, ±0.6 kcal/mol)

Start: C=COC(C)(N)[SiH3]
- CC(=N)[SiH3].CC=O: reaction energy 3 kcal/mol
- C=C(N)[SiH3].CC=O: reaction energy 3 kcal/mol
- CC(N)=[SiH2].CC=O: reaction energy 22 kcal/mol
- C=CO.CC(=N)[SiH3]: reaction energy 12 kcal/mol

* * *

Start: CO/C(N)=C\C(=N)CBr
- CN/C(=C\C(N)=O)CBr: reaction energy -31 kcal/mol
- CC(C(=N)CBr)C(N)=O: reaction energy -32 kcal/mol
- CO/C(N)=C\C(N)=C/Br: reaction energy 4 kcal/mol
- CO.N=C=CC(=N)CBr: reaction energy 26 kcal/mol
- C=C(N)OC.N#CCBr: reaction energy 13 kcal/mol

* * *

Start: C/C=C(\C#CBr)C1C=N1
- CC/C(C#CBr)=C\C#N: reaction energy -43 kcal/mol